Computed reactions and barriers (gas phase, electronic energies; products apart; closed-shell steps only)

reactant: N=C1CO[CH2:1][N:2]1[NH2:3]
product: N=C1CO[CH:1]=[N:2]1.[NH3:3]
bonds: broken C1–H4, N2–N3; formed N3–H4
barrier: 285 ± 9 kJ/mol
reaction energy: -78 ± 2 kJ/mol

reactant: N[N:5]1C(=[NH:1])[CH2:2][O:3][CH2:4]1
product: N/[N:5]=C1\[NH:1][CH2:2]1.[O:3]=[CH2:4]
bonds: broken C2–O3, C4–N5; formed N1–C2
barrier: 335 ± 2 kJ/mol
reaction energy: 223 ± 2 kJ/mol

reactant: NN1CO[CH2:2]C1=[NH:1]
product: NN1CO[CH:2]=C1[NH2:1]
bonds: broken C2–H3; formed N1–H3
barrier: 373 ± 2 kJ/mol
reaction energy: 60 ± 2 kJ/mol

reactant: NN1C(=[NH:1])[CH2:2][O:3][CH2:4]1
product: NN(C([NH2:1])=[CH2:2])[CH:4]=[O:3]
bonds: broken C2–O3, C4–H5; formed N1–H5
barrier: 378 ± 9 kJ/mol
reaction energy: -38 ± 2 kJ/mol

reactant: NN1CO[CH2:3][C:2]1=[NH:1]
product: NN(CO[CH3:3])[C:2]#[N:1]
bonds: broken N1–H4, C2–C3; formed C3–H4
barrier: 443 ± 2 kJ/mol
reaction energy: 69 ± 2 kJ/mol